Isomers, calculated energies in kJ/mol (gas phase, no zero-point energy; best shapes found; from a machine-learned potential)

C[C@]1(F)N=CO[C@@H]1O  0
C[C@@]1(O)N=CO[C@H]1F  1 ± 2
CC1=N[C@H](O)O[C@H]1F  4 ± 2
CC(F)/C(O)=N\C=O  7 ± 2
CC(=O)/N=C\OCF  38 ± 2
CC(=O)C(F)OC=N  44 ± 2

O=NC1(CF)CC[PH](F)=N1  0
O=NC1(CF)CCN1PF  70 ± 3
O=NC1(CF)CCPN1F  292 ± 3
O[N-]C1(CF)CC=[PH]=[N+]1F  472 ± 9

CC1N=CN(C#N)S1  0
N#CN1CN=CCS1  19 ± 2
N#CN1CN2CC2S1  89 ± 2
C=NCC=S=NC#N  140 ± 2
C=NC1C/S1=N\C#N  179 ± 2

CCCCC/C(Cl)=N/C#N  0
CC[C@@H]1CC[C@@]1(Cl)NC#N  29 ± 3
C/C=C/CC/C(Cl)=N/C=N  41 ± 3
CC[C@@H]1CC[C@@]1(Cl)N=C=N  44 ± 3
CCC1CC/C1=N\C(=N)Cl  50 ± 3

C=C1N2CCCC1(CN)NS2  0
C=CC1(CN)NSN(C)C1=C  41 ± 3
[CH-]=C1[NH+](C)SNC1(C=C)CN  315 ± 3

CB(C)OC(C)CF  0
CB(C)OCCCF  13 ± 2
CBOC(CC)CF  43 ± 2
C[BH-](C)[OH+]C/C=C\F  251 ± 2
C[BH-](C)[O+]1CC(F)C1  276 ± 2
C[BH-](C)[O+]1CC1CF  292 ± 2

CC(C)(N)C(N)=O  0
CC(C)(N)C(=N)O  55 ± 2
C[C@@]1(N)C[C@@]1(N)O  157 ± 2

C=C(C)N1C(C)=CC1(C)C  0
CC#CC(C)(C)N=C(C)C  7 ± 3
C=C(C)NC(C)(C)C#CC  27 ± 3
C=C=C1N(C(C)C)C1(C)C  108 ± 3

NC(C(=O)F)C(=O)F  0
N=CC(O)(F)C(=O)F  67 ± 2
N[C@@H]1O[C@@]1(F)C(=O)F  124 ± 2
N=CO/C(F)=C(/O)F  202 ± 2

CC(=O)CSC=N  0
CC12CSCN1O2  161 ± 2
C=C1CSCNO1  192 ± 2
C=NOC(=C)CS  215 ± 2